Retro-[4+2] cycloaddition, calculated barrier and reaction energy (electronic energies, gas phase; products apart; closed-shell steps only; machine-learned potential)

barrier, reaction energy in kcal/mol
FC1CCCC=C1[SiH2]S → C=C.C=C/C(=C/F)[SiH2]S: 69.2 ± 0.6, +48.9 ± 0.6
OC1OC=CNS1 → N=CC=O.OC=S: 29.7 ± 0.5, +2.8 ± 0.5
SC1=CON=CC1 → C#N.C=C(S)C=O: 19.9 ± 0.5, -17.7 ± 0.5
CC1N=NCOC1=O → C=N/N=C/C.O=C=O: 48.6 ± 0.6, -11.8 ± 0.6
CC1=C(C)OCCN1 → C=C.CC(=N)C(C)=O: 55.6 ± 0.6, +15.2 ± 0.6
OC1C=CONP1 → N=P.O=C/C=C/O: 10.7 ± 0.5, -9.2 ± 0.5
CC1=C=CCCC12CN2 → C#C/C(C)=C1/CN1.C=C: 57.0 ± 0.6, +28.5 ± 0.6
C/N=C1\CCCN=C1C → C=C.C=NC(C)=C=NC: 78.3 ± 0.6, +62.5 ± 0.6
OC1C=CONP1 → N=P.O=C/C=C\O: 9.8 ± 0.5, -6.4 ± 0.5
O=NC1=C=COC(Br)[SiH2]1 → C#CC(=[SiH2])N=O.O=CBr: 38.1 ± 2.1, +34.7 ± 0.6
FC1=CCOCO1 → C=CC(=O)F.C=O: 26.9 ± 0.5, +3.0 ± 0.5
CC1(O)C=CCOC1=N → C=C/C=C(\C)O.N=C=O: 52.4 ± 0.6, +5.7 ± 0.7